Calculated reactions (gas phase, electronic energies; closed-shell steps only)

reaction, barrier (kJ/mol)
C/C=C/[C@H](Br)[C@H](C)NOC>>C/C=C/C(Br)C(C)=N.CO,253 ± 3
C/C=C/[C@H](Br)[C@H](C)NOC>>C/C=C/[C@H](Br)[C@H](C)N.C=O,255 ± 9
CN1OCCC(=S)C1=O>>C=NOCCC(S)=C=O,186 ± 3
CN1OCCC(=S)C1=O>>CN1OCC=C(S)C1=O,244 ± 3
CN1OCCC(=S)C1=O>>CNC(=O)C(=S)CC=O,265 ± 9
CN1OCCC(=S)C1=O>>C/N=C(\O)C(=S)CC=O,267 ± 3
CN1OCCC(=S)C1=O>>C=CC(=S)C(=O)N(C)O,273 ± 3
CN1OCCC(=S)C1=O>>COC1=NOCCC1=S,284 ± 3
C[C@H](N)[C@H](Br)CC=N>>Br.CC(N)/C=C/C=N,206 ± 2
C[C@H](N)[C@H](Br)CC=N>>Br.C/C(N)=C/CC=N,210 ± 2
C[C@H](N)[C@H](Br)CC=N>>C[C@H](N)[C@H](Br)/C=C/N,256 ± 2
C[C@H](N)[C@H](Br)CC=N>>N[C@H]1C[C@H](N)[C@H](Br)C1,374 ± 2
C[C@H](N)[C@H](Br)CC=N>>CC=N.N=CCCBr,424 ± 2
C[C@H](N)[C@H](Br)CC=N>>C#N.C[C@@H](Br)[C@H](C)N,433 ± 9